[1,3] hydrogen shift: 25 computed examples (gas phase, no zero-point energy; closed-shell steps only; from a machine-learned potential)

reaction energy in kJ/mol
OC1=C=CCCC1 | O=C1C=CCCC1 | -214 ± 1
C=C(/N=C/O)/C(Cl)=C/C | C=C(NC=O)/C(Cl)=C/C | -37 ± 3
CSC1=CCOC1=C=CS | CSC1=CCO/C1=C/C=S | -92 ± 3
CS(=O)CC(=O)F | C[S+](O)/C=C(\[O-])F | 47 ± 2
CC=C=C(F)S | C/C=C\C(F)=S | -107 ± 2
CN(/C(O)=C/N)C1CO1 | C[NH+](/C([O-])=C/N)C1CO1 | 96 ± 3
CS(=O)CC(=O)F | [CH2-][S+](O)CC(=O)F | 118 ± 2
CP/C=C/CO | C/P=C/CCO | -3 ± 2
C[C@]1(C#N)CC(S)=CO[C@@H]1N | C[C@]1(C#N)CC(=S)CO[C@@H]1N | 14 ± 3
C=CC(C=C)C=C=NO | C=CC(C=C)/C=C\N=O | -8 ± 3
C=C1C[C@H]1[C@]1(N)C[C@@H]1C=O | C=C1C[C@H]1[C@]1([NH3+])C/C1=C/[O-] | 229 ± 3
CC1=C(N)N[C@H](C)[C@]1(C)O | CC1=C([NH3+])[N-][C@H](C)[C@]1(C)O | 222 ± 3
CCCCC/C=C(\C)N | CCCCCCC(C)=N | -12 ± 3
CC(Cl)(/C=C\O)CCl | CC(Cl)(CCl)CC=O | -31 ± 2
CC(=O)CC(C)C(=N)Cl | C=C(O)CC(C)C(=N)Cl | 48 ± 3
C=C(F)C(=S)C(C)=O | C=C(O)C(=S)C(=C)F | 24 ± 2
CCC(C)CNCC(C)=O | C=C(O)CNCC(C)CC | 42 ± 3
CCC(=N)OC(F)OC | C/C=C(\N)OC(F)OC | 48 ± 3
NC(=O)CC(=O)F | NC(=O)/C=C(\O)F | 35 ± 2
C=CNC(=O)C#CNN | C/C=N/C(=O)C#CNN | 23 ± 3
O=C(F)Cc1ccco1 | O/C(F)=C\c1ccco1 | 65 ± 3
O=C(F)CO | O/C=C(/O)F | 110 ± 2
Nc1ccc(CC(=O)F)cc1 | N=C1C=CC(CC(=O)F)=CC1 | 116 ± 3
CC1CC(=O)N(C)C1=O | CC1=C(O)N(C)C(=O)C1 | 109 ± 3
CCC(=N)OC(F)OC | C/C=C(/N)OC(F)OC | 48 ± 3